Loss of acetaldehyde: 12 computed examples (gas phase, electronic energies; products apart; closed-shell steps only; from a machine-learned potential)

(barrier, reaction energy; kJ/mol)
- C=COC(O)NO → CC=O.O/C=N/O: 138 ± 2, -10 ± 2
- CO[C@H]([SiH3])O[C@H](C)Br → CC=O.COC([SiH3])Br: 145 ± 3, 34 ± 2
- C=COC(O)NO → CC=O.O/C=N\O: 148 ± 2, -27 ± 2
- COC(C)OPO → CC=O.COPO: 176 ± 2, 55 ± 2
- CCOC(Cl)C#COC → CC=O.COC=C=CCl: 184 ± 3, -10 ± 3
- C=C[C@H](SC)[C@@H](C)O → C/C=C/SC.CC=O: 192 ± 2, 52 ± 2
- C=CO[C@H](C=C)[C@@H](N)[SiH3] → C=C=CC(N)[SiH3].CC=O: 236 ± 3, 70 ± 3
- CC(O)CC=C(N)N → C=CC(N)N.CC=O: 246 ± 2, 113 ± 2
- CC(=O)C(C)([SiH3])N(C)N → CC(=[SiH2])N(C)N.CC=O: 304 ± 3, 182 ± 3
- CCOP(C)/C(C)=C(\C)O → CC=O.CP/C(C)=C(\C)O: 340 ± 3, 113 ± 3
- C#C/C(=C/O)C(C)O → C#C/C=C/O.CC=O: 370 ± 1, 78 ± 1
- C[C@H](O)C[C@](C)(N)[SiH2]O → CC(C)(N)[SiH2]O.CC=O: 385 ± 3, 64 ± 3